Calculated relative energies of isomers, kcal/mol (gas phase, no zero-point energy; best shapes found; from a machine-learned potential, ±0.5 kcal/mol)

isomer,energy
CNCC(=S)OC,0
CN/C=C(\S)CO,2
CN/C=C(/S)CO,5
CNCC(=S)CO,5
CNCC1(S)CO1,18

---

isomer,energy
NC1CCCC=C(O)C1,0
C=CC(N)CC(=O)CC,6
C=C[C@@H]1C[C@@H](N)[C@H](C)O1,11
C=C[C@H](N)C[C@H](O)C=C,21